Computed reactions, easiest found (gas phase, electronic energies; relative to separate molecules; machine-learned potential)

# CN.N#C/C=C\Cl

| product | barrier (kJ/mol) | reaction energy (kJ/mol) | kind |
|---|---|---|---|
| CNC(Cl)CC#N | 154 ± 2 | -114 ± 2 | addition |

# CN.N#C/C=C\CF

| product | barrier (kJ/mol) | reaction energy (kJ/mol) | kind |
|---|---|---|---|
| CNC(CF)CC#N | 156 ± 2 | -85 ± 2 | addition |
| CNC(C#N)CCF | 186 ± 2 | -86 ± 2 | addition |

# C=CC/C=C/C#N.CN

| product | barrier (kJ/mol) | reaction energy (kJ/mol) | kind |
|---|---|---|---|
| CNC(C)C/C=C/C#N | 211 ± 3 | -84 ± 3 | addition |
| C=CCCC=C=NCN | 234 ± 9 | +21 ± 3 | addition |
| N#C/C=C/CCCCN | 370 ± 3 | -104 ± 3 | addition |

# CN.N#C/C=C/Cc1ccccc1

| product | barrier (kJ/mol) | reaction energy (kJ/mol) | kind |
|---|---|---|---|
| CNC(CC#N)Cc1ccccc1 | 156 ± 4 | -84 ± 4 | addition |